[R]C1CCC(=O)N1: calculated barriers for 6 substituents R (gas phase, electronic energies; closed-shell steps only; lowest routes found; machine-learned potential)

R = 2-thienyl: O=C1CCC(c2cccs2)N1 → NC(=O)C/C=C/c1cccs1

barrier, kcal/mol
C[Si](C)(C)C1CCC(=O)N1 → C[Si](C)(C)/C=C/CC(N)=O: 89.9 ± 0.7
CC1CCC(=O)N1 → C/C=C/CC(N)=O: 90.8 ± 0.5
O=C1CCC(c2cccs2)N1 → NC(=O)C/C=C/c1cccs1: 82.0 ± 2.1
N#CCC1CCC(=O)N1 → N#CC/C=C/CC(N)=O: 96.8 ± 0.6
NC1CCC(=O)N1 → N/C=C/CC(N)=O: 66.6 ± 0.5
C=C(C)C1CCC(=O)N1 → C=C(C)/C=C/CC(N)=O: 86.4 ± 2.1